Calculated reaction energies (gas phase, no zero-point energy; relative to separate molecules; ±4 kJ/mol)

reaction, reaction energy (kJ/mol)
N=CCO[C-]1C2O[S+]12.OCN1NC1O >> N[C@@H](CO[C-]1C2O[S+]12)O[C@@H]1NN1CO  -62